Computed reactant, transition state and product (electronic energies, gas phase; ±0.6 kcal/mol)

CC1=C(O)CCC(=O)B1 → CC1=C(O)CC=C(O)B1 ([1,3] hydrogen shift)

18
reactant, positions in Å
C 0.70 -0.27 -2.37
C 0.22 0.07 -0.99
C 0.35 -0.86 0.00
O 0.93 -2.03 -0.31
C -0.06 -0.71 1.44
C -1.10 0.38 1.69
C -0.73 1.64 0.93
O -0.69 2.72 1.49
B -0.34 1.42 -0.59
H 0.47 0.53 -3.07
H 1.78 -0.43 -2.38
H 0.25 -1.19 -2.73
H 0.94 -2.60 0.47
H -0.44 -1.67 1.78
H 0.84 -0.50 2.02
H -2.07 0.04 1.31
H -1.20 0.59 2.76
H -0.45 2.32 -1.37

18
transition state, 62.0 kcal/mol above the reactant
C 0.95 -0.20 -2.30
C 0.28 0.06 -0.98
C 0.34 -0.92 -0.02
O 1.03 -2.04 -0.32
C -0.31 -0.92 1.33
C -0.98 0.38 1.72
C -0.81 1.50 0.85
O -0.84 2.58 1.55
B -0.47 1.33 -0.66
H 0.73 0.60 -3.00
H 2.03 -0.27 -2.19
H 0.61 -1.14 -2.74
H 0.95 -2.67 0.41
H -1.02 -1.75 1.35
H 0.47 -1.17 2.06
H -2.00 0.30 2.08
H -0.80 1.65 2.46
H -0.76 2.15 -1.48

18
product, -1.1 kcal/mol relative to the reactant
C 0.99 -0.18 -2.33
C 0.36 0.01 -0.97
C 0.31 -1.04 -0.11
O 0.83 -2.24 -0.50
C -0.28 -1.01 1.26
C -0.85 0.28 1.72
C -0.83 1.38 0.94
O -1.35 2.58 1.35
B -0.22 1.32 -0.49
H 0.77 0.67 -2.97
H 2.07 -0.28 -2.25
H 0.63 -1.09 -2.81
H 0.71 -2.88 0.21
H -1.05 -1.79 1.30
H 0.50 -1.34 1.96
H -1.27 0.30 2.72
H -1.69 2.49 2.24
H -0.23 2.29 -1.18

Changing bonds at start, saddle and product (Å; atoms numbered as listed): C6–H17 1.09, 1.48, 2.42; O8–H17 2.53, 1.31, 0.96


OCC12[CH-][S+]1O2 → O=C(C=S)CO

10
reactant, positions in Å
O -1.46 -1.04 -0.82
C -0.10 -0.99 -0.44
C 0.29 0.31 0.14
C 0.62 0.84 1.33
S 0.77 2.43 0.60
O 0.33 1.43 -0.70
H -1.62 -0.31 -1.43
H 0.04 -1.76 0.32
H 0.55 -1.23 -1.28
H 0.74 0.48 2.33

10
transition state, 23.6 kcal/mol above the reactant
O -1.32 -1.15 -1.07
C -0.11 -0.99 -0.38
C 0.09 0.40 0.13
C 0.69 0.89 1.27
S 0.95 2.50 0.76
O -0.21 1.41 -0.65
H -1.38 -0.44 -1.72
H -0.12 -1.68 0.46
H 0.75 -1.24 -1.01
H 0.84 0.48 2.25

10
product, -25.1 kcal/mol relative to the reactant
O -1.09 -1.35 -1.20
C -0.20 -0.97 -0.20
C -0.08 0.53 -0.11
C 0.85 1.06 0.94
S 1.35 2.58 1.02
O -0.72 1.25 -0.85
H -1.41 -0.53 -1.60
H -0.52 -1.35 0.78
H 0.80 -1.37 -0.39
H 1.20 0.32 1.66

Bond lengths, start to saddle to product (Å; atoms in order): C3–S5 2.22, 2.36, 2.75; S5–O6 1.70, 2.13, 3.09